Calculated relative energies of isomers, kJ/mol (gas phase, electronic energies; best shapes found; ±3 kJ/mol)

isomer,energy
CCCC(=S)NB(C)Br,0
CBN(Br)C(=S)CCC,241
CBN(Br)/C(S)=C\CC,274

---

isomer,energy
CSCc1ccc(Cl)cc1,0
ClC1=CC2CSCC2=CC1,62
ClC1=C[C@@H]2CSC[C@H]2C=C1,75
CSCC1=C=CC(Cl)=CC1,314